Loss of methanethiol, calculated (gas phase, electronic energies; products apart; closed-shell steps only)

(reaction energy, barrier; kJ/mol)
- CSN1COCCC1N → CS.NC1=NCOCC1: -7 ± 3, 273 ± 9
- CS[C@@](C)(N)[C@H](C)O → C/C(N)=C(\C)O.CS: 76 ± 2, 321 ± 2
- CON([C@@H](C)Br)[C@@H](C)SC → C=CN(OC)C(C)Br.CS: 79 ± 3, 232 ± 3
- CSC(C)(N)CC(=O)C[SiH3] → C=C(N)CC(=O)C[SiH3].CS: 85 ± 3, 232 ± 3
- CSC(C)(O)OC=O → CC(=O)OC=O.CS: 36 ± 2, 204 ± 2
- C/N=C/C(C)(OC)SC → C=N/C=C(\C)OC.CS: 76 ± 3, 235 ± 9